Calculated relative energies of isomers, kcal/mol (gas phase, no zero-point energy; best shapes found; ±0.6 kcal/mol)

CCOC(=O)Cc1cccs1  0.0
CC1(O)OCCc2ccsc21  3.2
CC1(c2cccs2)OCCO1  16.6
C/C(OCC=O)=C1/CC=CS1  43.6
C=C=CC(=S)C1(C)OCCO1  65.2

CC1=N[C@@H](S)[C@@](C)(O)C1  0.0
C[C@@H](O)[C@@H]1SC=N[C@@H]1C  3.7
C/C(CC(C)O)=N/C=S  14.1
C[C@@H](O)C[C@]1(C)N=CS1  18.3
CC(=C/C(C)O)/N=C\S  20.7

CC(F)(CO)C(=O)Cl  0.0
CO/C(Cl)=C(\F)CO  36.2
CO[C@@H](Cl)[C@]1(F)CO1  38.2

CC(=S)CC(N)O  0.0
C[C@@H]1C[C@@H](N)OS1  3.5
CC(CC=N)SO  11.1
CC(C)SOC=N  12.1

C/C=C(\S)SC(C)C=O  0.0
C/C=C(\S)SCCC=O  0.7
C/C=C(\S)S[C@@H]1C[C@H]1O  17.4
C/C=C(\[S-])[SH+]C1CC1O  46.9

C=C(C#CC=N)/C(Br)=C/C  0.0
C/C=C(\Br)C(C)=C=C=C=N  9.6
CC1=C(Br)C(C)C(=N)C#C1  19.3
CC1=C(Br)C1(C)C#CC=N  31.0
CC/C(Br)=C1\CC1=C=C=N  32.4
C/C=C(\Br)C(C)=C=C1C=N1  33.0